Calculated relative energies of isomers, kcal/mol (electronic energies, gas phase; best shapes found; ±0.6 kcal/mol)

isomer,energy
CCN[C@H]1C(Br)=CC[C@@H]1O,0
C=C1OC[C@H](NCC)[C@H]1Br,6
C=C=C(Br)C(CO)NCC,28
C#C[C-](Br)C(CO)[NH2+]CC,72

isomer,energy
CN[C@]1(C)C(=O)CC[C@H]1Cl,0
C/N=C(\C)C(=O)CCCCl,9
C=C(NC)C(=O)CCCCl,10
C/N=C(/C)C(=O)CCCCl,14

isomer,energy
N[C@@]1(O)C[C@@H](C=O)CO1,0
NC(O)CC(C=O)C=O,10
N[C@H]1C[C@@H](C=O)COO1,62
O[C@H]1N[C@H]2C[C@@H]1COO2,63
N=CCC(C=O)COO,73
N/C=C/C(C=O)COO,82

isomer,energy
CC1OC=NC1=C=O,0
O=C1CC2OCN=C12,21
OC1=C2N=COC2C1,26
OC1=CC2OCN=C12,36
[C-]#[N+]COC1CC1=O,51
C=COCN=C=C=O,52

isomer,energy
C[C@@](O)(F)S[C@H](N)C=N,0
C[C@]1(F)ONC[C@@H](N)S1,29
CC(F)(S)ONCC=N,45
C=C(F)SC(N)CNO,53

isomer,energy
CC(Br)/C(C#N)=P/F,0
C[C@H]1P(F)[C@@]1(Br)C#N,6
C=CC(Br)(C#N)PF,12
C[C@H]1P(Br)[C@]1(F)C#N,15
C=CP(F)C(Br)=C=N,28

isomer,energy
CC/C=N/C=C\NCC,0
CCC/N=C\C=N\CC,5
C=N/C=C\N(CC)CC,12

isomer,energy
N=c1occcc1O,0
[NH2+]=c1occcc1[O-],8
N=C1OC=CCC1=O,9
N#CC(=O)C/C=C\O,15
N=CC(=O)/C=C\C=O,22

isomer,energy
C[C@H](N[C@@](C)(F)Br)C(=O)O,0
CC(F)(Br)NCCC(=O)O,2
C[C@](F)(Br)N[C@H]1CC1(O)O,39

isomer,energy
C=C(C)C=C=C[C]N,0
C#CC([C]N)C(=C)C,7
C=C(C)[C@H]1C2=C[C@]21N,8